Calculated start, saddle point and product (gas phase, no zero-point energy; ±0.8 kcal/mol)

COOC[Si](C)(C)C.[N-]=[N+]=[N-] → COC[O-].C[Si](C)(C)N=[N+]=[N-]

Start (Å)
C -1.85 1.79 -2.26
O -2.54 0.66 -1.74
O -1.91 0.38 -0.45
C -0.85 -0.54 -0.67
Si 0.14 -0.69 0.93
C 1.58 -1.81 0.57
C 0.73 0.99 1.47
C -0.96 -1.45 2.25
H -0.78 1.61 -2.37
H -2.31 1.96 -3.24
H -2.02 2.66 -1.62
H -0.16 -0.16 -1.44
H -1.26 -1.50 -0.99
H 2.11 -2.08 1.49
H 2.30 -1.30 -0.07
H 1.26 -2.74 0.09
H -0.11 1.70 1.52
H 1.47 1.37 0.76
H 1.20 0.95 2.45
H -0.42 -1.55 3.20
H -1.84 -0.83 2.43
H -1.30 -2.44 1.95
N 1.55 1.14 -2.31
N 2.49 0.97 -1.60
N 3.41 0.80 -0.88

Saddle point (Å), 21.7 kcal/mol above the start
C -3.01 1.90 -1.85
O -3.35 0.78 -1.11
O -1.94 0.47 -0.12
C -0.87 0.21 -0.84
Si 0.70 -0.58 0.44
C 2.10 -1.82 0.89
C 1.13 0.98 1.39
C -0.65 -1.55 1.37
H -2.03 1.79 -2.35
H -3.76 2.00 -2.65
H -3.00 2.82 -1.25
H -0.38 1.07 -1.32
H -0.95 -0.65 -1.52
H 2.10 -2.03 1.96
H 3.10 -1.50 0.60
H 1.90 -2.77 0.38
H 0.32 1.71 1.36
H 2.04 1.45 0.99
H 1.33 0.73 2.44
H -0.23 -2.08 2.23
H -1.44 -0.87 1.70
H -1.13 -2.29 0.72
N 1.55 -0.38 -1.29
N 2.67 0.05 -1.31
N 3.74 0.47 -1.35

Product (Å), -50.7 kcal/mol from the start
C -3.10 2.18 -2.53
O -2.90 1.63 -1.27
O -1.20 0.74 0.07
C -1.44 1.34 -1.07
Si 1.07 -1.07 0.95
C 2.50 -2.15 1.54
C 1.14 0.53 1.88
C -0.51 -2.02 1.04
H -2.81 1.49 -3.33
H -4.15 2.43 -2.64
H -2.52 3.11 -2.68
H -0.97 2.34 -1.20
H -1.18 0.74 -1.98
H 2.38 -2.39 2.60
H 3.46 -1.64 1.42
H 2.55 -3.10 0.99
H 0.28 1.12 1.56
H 2.06 1.07 1.64
H 1.12 0.35 2.96
H -0.75 -2.31 2.07
H -1.29 -1.36 0.65
H -0.44 -2.92 0.43
N 1.40 -0.83 -0.77
N 2.23 -0.04 -1.18
N 2.99 0.67 -1.64

Changing bonds at start, saddle and product (Å; atoms numbered as listed): O2–O3 1.46, 1.75, 2.33; C4–Si5 1.89, 2.17, 4.02; O2–C4 2.33, 2.56, 1.50; Si5–N23 3.98, 1.94, 1.77


C#CC(N=N)(ON)C1=C(C)C1 → C=C=C(ON)C1=C(C)C1.N#N (loss of nitrogen)

Start (Å)
C 1.36 -0.34 2.64
C 0.88 0.14 1.64
C 0.36 0.65 0.36
N 1.40 0.72 -0.73
N 2.52 0.22 -0.54
O -0.18 1.94 0.49
N 0.85 2.82 0.95
C -0.72 -0.22 -0.15
C -1.15 -1.04 -1.05
C -0.99 -1.78 -2.31
C -2.07 -0.80 0.13
H 1.76 -0.75 3.53
H 2.60 -0.18 0.42
H 0.95 3.50 0.20
H 0.41 3.31 1.73
H -1.78 -1.49 -3.01
H -0.02 -1.57 -2.76
H -1.08 -2.85 -2.13
H -2.95 -0.17 -0.00
H -2.18 -1.58 0.88

Saddle point (Å), 7.4 kcal/mol above the start
C 1.82 -0.34 2.17
C 0.78 0.16 1.73
C 0.18 0.63 0.55
N 1.47 0.53 -0.64
N 2.53 0.11 -0.34
O -0.23 1.95 0.47
N 0.82 2.80 0.98
C -0.87 -0.22 -0.04
C -1.24 -1.00 -1.00
C -0.98 -1.71 -2.27
C -2.26 -0.77 0.09
H 2.41 -0.79 2.95
H 2.57 -0.20 0.76
H 0.96 3.46 0.22
H 0.37 3.31 1.73
H -1.72 -1.42 -3.01
H 0.01 -1.48 -2.65
H -1.07 -2.79 -2.12
H -3.11 -0.12 -0.11
H -2.45 -1.56 0.81

Product (Å), -61.7 kcal/mol from the start
C 2.44 -0.11 1.25
C 1.22 0.32 1.10
C -0.03 0.67 0.87
N 1.18 0.51 -2.76
N 2.05 0.69 -2.12
O -0.66 1.78 1.40
N 0.21 2.48 2.30
C -0.91 -0.08 0.00
C -1.12 -1.07 -0.81
C -0.66 -2.26 -1.53
C -2.30 -0.16 -0.56
H 2.70 -0.79 2.05
H 3.23 0.21 0.59
H 0.35 3.37 1.84
H -0.39 2.65 3.09
H -0.73 -2.10 -2.61
H 0.38 -2.49 -1.28
H -1.28 -3.13 -1.29
H -2.60 0.54 -1.33
H -3.11 -0.50 0.08

Changing bonds at start, saddle and product (Å; atoms numbered as listed): C3–N4 1.51, 1.76, 3.83; N5–H13 1.04, 1.15, 3.00; C1–H13 2.55, 1.61, 1.08